Retro-[2+2] cycloaddition: 12 computed examples (electronic energies, gas phase; products apart; closed-shell steps only; machine-learned potential)

(barrier, reaction energy; kcal/mol)
N#C[C@@H]1NO[C@H]1F → N#CC=N.O=CF: 38 ± 2, -40 ± 1
CC1(ON)N=CN1 → C#N.CC(=N)ON: 45 ± 1, -9 ± 1
CO[C@@]1(O)O[C@@H]2ON(C)[C@@H]21 → CN1C=CO1.COC(=O)O: 45 ± 1, -3 ± 1
NC1(NO)COC1=O → C=C(N)NO.O=C=O: 46 ± 1, -19 ± 1
C=C[C@@H](N)N1NC[C@H]1C → C=CC(N)/N=C/C.C=N: 46 ± 2, -8 ± 1
C=C(C)P(#[N+][O-])C1=NCC1 → C=C.C=C(C)P(C#N)#[N+][O-]: 50 ± 2, -3 ± 2
CC(S)=C1CSC1 → C=C=C(C)S.C=S: 54 ± 1, +43 ± 1
ClC1(Cl)CCO1 → C=C.O=C(Cl)Cl: 57 ± 1, +1 ± 1
CC1=C(Cl)C(=O)N1 → CC#CCl.N=C=O: 58 ± 1, +16 ± 1
CC(=O)[C@@H]1OC[C@@H]1O → C=O.CC(=O)/C=C\O: 58 ± 2, -3 ± 1
CC(=O)[C@@H]1OC[C@@H]1O → C=CO.CC(=O)C=O: 64 ± 1, +7 ± 1
CC1(O)CNN1 → C=C(C)O.N=N: 82 ± 2, +13 ± 1